Computed reactions and barriers (gas phase, electronic energies; closed-shell steps only; ±0.7 kcal/mol)

C=C(C=N)C1=N[CH2:1]O[N:2]=C1>>C=C(C=N)C1=C[NH:2]O[CH:1]=N1
broken C1-H3; formed N2-H3
Ea = 48.4 kcal/mol, energy change 4.1 kcal/mol

N=CC(C1=N[CH2:2]ON=C1)=[CH2:1]>>N=C/C(=C1\C=NO[CH:2]=N1)[CH3:1]
broken C2-H3; formed C1-H3
Ea = 74.5 kcal/mol, energy change -13.9 kcal/mol

C=C(C=N)C1=NCO[N:1]=[CH:2]1>>C=C(C=N)C1=NCO[NH:1][C:2]1
broken C2-H3; formed N1-H3
Ea = 79.8 kcal/mol, energy change 34.3 kcal/mol